Calculated relative energies of isomers, kJ/mol (gas phase, no zero-point energy; best shapes found)

isomer,energy
CC[C@]1(C)CC[C@@H](O)C1,0
CCC(C)(CC)CC=O,30 ± 2
CCC(C)(/C=C/O)CC,60 ± 2

isomer,energy
CNC(C)C(=O)Cl,0
COC(=N)C(C)Cl,18 ± 2
C=CC(N)(Cl)OC,79 ± 2
CO[C@]1(Cl)N[C@@H]1C,128 ± 2

isomer,energy
CC(=O)N/C=C(\O)CC(F)(F)F,0
CC1(O)NC=C(CC(F)(F)F)O1,58 ± 4
CC(=O)C(O)(C=N)CC(F)(F)F,61 ± 4

isomer,energy
OC1(F)COC(F)(F)C1,0
CC(=O)COC(F)(F)F,15 ± 3
C/C(O)=C/OC(F)(F)F,49 ± 3
C=C(O)COC(F)(F)F,60 ± 3

isomer,energy
N#CCC1CCCC1=O,0
C[C@H]1CC(=O)[C@H]1CC#N,81 ± 3
C=CCC1=CCC(=N)O1,111 ± 3
C=CC/C(O)=C/CC#N,118 ± 3
C[C@H]1C[C@@]1(O)/C=C/C#N,151 ± 3
C=CCC(=O)C1CC1=N,238 ± 3

isomer,energy
CC[C@H](C=C=O)[C@@H]1CO1,0
C=COC(O)=C=CCC,65 ± 2
CC/C(C#CO)=C\CO,72 ± 2
CC[C@H](C#CO)[C@@H]1CO1,126 ± 2

isomer,energy
COCC1=CCC(C)O1,0
COCC(=O)[C@H]1C[C@H]1C,21 ± 2
C=CC/C=C(\O)COC,47 ± 2

isomer,energy
C=CC1=P(C(O)F)=C1,0
C/C=C1\[C@H]2O[C@@H](F)P12,24 ± 2
C=C=C=CPC(O)F,49 ± 2
O[C@H](F)P1C2=CC[C@H]21,159 ± 2

isomer,energy
C/C=C1\N=CC(CO)O1,0
CC=C=NCC(=O)CO,64 ± 3
CCC#[N+]/C=C(\[O-])CO,101 ± 3
CC=C=NC/C(O)=C\O,111 ± 3

isomer,energy
CCC(C)OCNCCCl,0
CC[C@H](C)[C@H](Cl)CN(C)O,106 ± 3
CCC(C)ON(C)CCCl,133 ± 3